Calculated reactions, lowest barriers found (electronic energies, gas phase; relative to separate molecules; products apart, ions in contact; closed-shell steps only)

Reactions of CCC/C(Cl)=C(/C)N
- CCCC(Cl)C(C)=N: Ea = 263 ± 2 kJ/mol; reaction energy -12 ± 2 kJ/mol
- C=C.C=C(Cl)C(C)N: Ea = 268 ± 2 kJ/mol; reaction energy +128 ± 2 kJ/mol
- CCC=C=C(C)N.Cl: Ea = 292 ± 2 kJ/mol; reaction energy +131 ± 2 kJ/mol
- C=C(Cl)C(C)=N.CC: Ea = 302 ± 2 kJ/mol; reaction energy +78 ± 2 kJ/mol
- [CH2-]/C([NH3+])=C(\Cl)CCC: Ea = 320 ± 2 kJ/mol; reaction energy +265 ± 2 kJ/mol

Reactions of C/C=C/CCO.FC1OC1=S
- C=C[C@@H](CCO)S[C@H]1O[C@@H]1F: Ea = 110 ± 3 kJ/mol; reaction energy -80 ± 3 kJ/mol
- C[C@@H](/C=C/CO)[C@@]1(S)O[C@H]1F: Ea = 120 ± 3 kJ/mol; reaction energy -86 ± 3 kJ/mol

Reactions of CC1=C2CC1N(C)O2
- CN1[C@@H]2CC(=O)[C@@]21C: Ea = 36 ± 9 kJ/mol; reaction energy -475 ± 9 kJ/mol

Reactions of CC1C=NC=N1.CSSC(=N)O
- CSSC(N)=O.Cc1cnc[nH]1: Ea = 16 ± 4 kJ/mol; reaction energy -131 ± 4 kJ/mol
- CSS[C@@]1(O)N[C@H]2N=CN1[C@@H]2C: Ea = 131 ± 4 kJ/mol; reaction energy +22 ± 4 kJ/mol

Reactions of CN[C@@](N)(F)[C@@H](C)ON
- C/N=C(\N)C(C)ON.F: Ea = 103 ± 3 kJ/mol; reaction energy +34 ± 3 kJ/mol
- CNC(=N)C(C)ON.F: Ea = 109 ± 3 kJ/mol; reaction energy +32 ± 3 kJ/mol
- C[NH2+]C(=N)C(C)ON.[F-]: Ea = 213 ± 3 kJ/mol; reaction energy +158 ± 3 kJ/mol
- C/N=C(/N)C(C)ON.F: Ea = 233 ± 3 kJ/mol; reaction energy +44 ± 3 kJ/mol
- C=CC(N)(F)NC.NO: Ea = 276 ± 3 kJ/mol; reaction energy +82 ± 3 kJ/mol

Reactions of CP1CC=C1N
- C=C/C(N)=P/C: Ea = 113 ± 2 kJ/mol; reaction energy -1 ± 2 kJ/mol
- C=C/C(N)=P\C: Ea = 143 ± 2 kJ/mol; reaction energy +12 ± 2 kJ/mol
- C.NC1=CC=P1: Ea = 343 ± 9 kJ/mol; reaction energy +186 ± 2 kJ/mol
- C[PH]12CC1C2=N: Ea = 351 ± 2 kJ/mol; reaction energy +170 ± 2 kJ/mol
- CPCC=C=N: Ea = 359 ± 2 kJ/mol; reaction energy +54 ± 2 kJ/mol